Computed activation energies (gas phase, no zero-point energy; machine-learned potential)

Start: CS/C=C/N(C)CB(O)O
  CSCC1OB(O)CN1C   barrier 182 ± 3 kJ/mol
  CSC1CN(C)CB(O)O1   barrier 286 ± 3 kJ/mol
  C[SH+]/C=[C-]/N(C)CB(O)O   barrier 303 ± 3 kJ/mol  ([1,3] hydrogen shift)
  C[C@@H]1S[C@H]1N(C)CB(O)O   barrier 309 ± 9 kJ/mol

Start: CCC(=C=O)CNCF
  C=NCC(=C=O)CC.F   barrier 176 ± 3 kJ/mol  (loss of hydrogen fluoride)
  C=C(C=O)CC.N=CF   barrier 223 ± 3 kJ/mol
  C=C.OC#CCNCF   barrier 315 ± 3 kJ/mol  (loss of ethylene)
  CCC1=C(O)C(F)NC1   barrier 332 ± 3 kJ/mol

Start: C#CSCC(=S)C(N)(O)N=N
  C#CSC/C(S)=C(\N)O.N#N   barrier 15 ± 3 kJ/mol  (loss of nitrogen)
  C=C(SC=C=S)C(N)(O)N=N   barrier 65 ± 3 kJ/mol  ([3,3] sigmatropic shift)

Start: CC1(C)CC(=O)CC1N
  C=C(O)CC(C)(C)C=N   barrier 212 ± 3 kJ/mol
  C=C(N)C(C)(C)CC=O   barrier 282 ± 3 kJ/mol
  C=C(O)CC(N)C(=C)C   barrier 305 ± 3 kJ/mol
  CC1(C)C=C(O)CC1N   barrier 315 ± 3 kJ/mol  ([1,3] hydrogen shift)
  CC(N)C(C)(C)C=C=O   barrier 377 ± 3 kJ/mol
  CC(C)CC(=O)CC=N   barrier 410 ± 3 kJ/mol
  CC(=O)CC(C)(C)C=N   barrier 415 ± 3 kJ/mol
  CC(C)(C)C1CC(=O)N1   barrier 419 ± 3 kJ/mol